Addition: 15 computed examples (gas phase, no zero-point energy; relative to separate molecules; closed-shell steps only)

barrier, reaction energy in kcal/mol
- CC/C=C\[N+](=O)[O-].Cl → CCC(Cl)/C=[N+](/[O-])O: 18.0 ± 0.6, -6.5 ± 0.6
- Cl.O=[N+]([O-])/C=C/C(F)F → [O-]/[N+](O)=C\C(Cl)C(F)F: 35.9 ± 0.7, -7.6 ± 0.6
- C=C[N+](=O)[O-].FB(F)F → C=C=[N+](O)O[B-](F)(F)F: 61.6 ± 0.6, 20.2 ± 0.7
- O=[N+]([O-])/C=C\CO.P → OC/C=C\N(O)OP: 37.6 ± 2.1, -8.3 ± 0.6
- O=[N+]([O-])/C=C/[SiH3].[SiH4] → [O-][NH+](/C=C/[SiH3])O[SiH3]: 47.1 ± 0.5, -15.5 ± 0.5
- CC1=COSC1.OC1=CSBO1 → C[C@]1([C@H]2SBOC2=O)COSC1: 26.8 ± 0.9, -37.4 ± 0.8
- CNC(=O)CCl.C[C@]1(S)O[C@H]1Cl → CN[C@@](O)(CCl)S[C@@]1(C)O[C@H]1Cl: 29.8 ± 0.8, 5.6 ± 0.8
- C1=C2SC2=NO1.S=CCC1CN1 → C(=C\[C@H]1CN1)/S[C@@H]1ON=C2S[C@H]21: 25.1 ± 0.9, -29.0 ± 0.9
- C/N=C(/F)N=N.NOC#CO → C/N=C(/F)N(N)C(=C=O)ON: 1.4 ± 0.8, -57.4 ± 0.8
- C#CC(C)N=C.O=C=C=C(O)Br → C=NC(C)=C=CC(=O)/C=C(\O)Br: 36.6 ± 0.9, -51.8 ± 0.8
- N/N=C\O.O=C1SSOC=C2CN12 → NN(CO)C1OSSC(=O)N2C=C12: 53.0 ± 0.9, 21.9 ± 1.0
- CBC.O=[N+]([O-])/C=C\C(F)F → CB(C)O/[N+]([O-])=C\CC(F)F: 11.2 ± 0.8, -57.9 ± 0.8
- O=[N+]([O-])/C=C/C1CC1.P → ON(/C=C/C1CC1)OP: 39.5 ± 2.1, -7.0 ± 0.6
- CN(C)C.O=[N+]([O-])/C=C\[SiH3] → C[N+](C)(C)[SiH2]/C=C\N([O-])O: 41.0 ± 0.7, 0.3 ± 0.8
- BO.CS(=O)/C=C/[N+](=O)[O-] → BOC([CH-][S+](C)O)[N+](=O)[O-]: 28.4 ± 0.7, 7.8 ± 0.7